Isomers, calculated energies in kJ/mol (gas phase, no zero-point energy; best shapes found; ±2 kJ/mol)

C/C=C/C=N  0
CC=C=NC  65
CC1CC1=N  93
C/C=C1/CN1  121

---

N=C(F)C(Cl)CC(=O)O  0
N[C@@]1(F)OC(O)=C[C@H]1Cl  62
N[C@](O)(F)[C@H](Cl)C=C=O  85

---

CCC(C)(C=N)C(C)=O  0
C=C(CC)C1(C)CNO1  252
CC[C@@]1(C)[C@H]2NO[C@]21C  296

---

CCC(Cl)C(C)=S  0
CC[C@@]1(C)S[C@@H]1Cl  5
CCC(C)(Cl)C=S  11
CC/C(C)=C(\S)Cl  17
C/C=C(/C)C(S)Cl  26
C=C(CC)C(S)Cl  32

---

C=C/C(C)=N/C#N  0
N#C/N=C\C1CC1  48
CCC=C=NC#N  78

---

CC(C)CC#N  0
CC(C)=CC=N  72
[C-]#[N+]CC(C)C  95
CC(C)C1C=N1  190

---

CC1=NC=CC2(CS2)C1  0
C=C1C=CN=C(C)CS1  23
CC12CSC(=CC=N1)C2  114
C[C@@]12C[C@]3(C=CN1)S[C@H]23  176
CC12C[S+]3C(=C[CH-]N1)C32  228
CC12C[S+]3[C-](C4CN41)C32  300

---

CB(C)NC(C)[SiH3]  0
CBNC(C)(C)[SiH3]  33
C[BH-](C)/[NH+]=C(\C)[SiH3]  144

---

C=C(C=O)CCCOC=O  0
CC1(C(=O)C=O)CCCO1  17
C/C(CCC=O)=C(/O)C=O  17
O=CC(=O)C1CCCOC1  18
C=C(CCCO)C(=O)C=O  65

---

CCC(Br)(C=O)CC  0
CCC(C)(C=O)CBr  1
CCC1(CC)OC1Br  81